Lowest calculated barriers found (gas phase, electronic energies; reactants and products apart)

reaction, barrier, reaction energy (kcal/mol)
C=CO[C@](C)(O)[C@@H](F)CC=O -> C=CO.CC(=O)C(F)CC=O | 41.4 ± 0.8 | 6.8 ± 0.8
O=C=C=C=C=NC1CS1 -> [O-]C#CC1=C=[N+]=CCS1 | 23.9 ± 2.1 | 0.3 ± 2.1
O=C=C=C=C=NC1CS1 -> O=C=C=C=C/N=C\C=S | 35.9 ± 2.1 | -12.7 ± 2.1
O=C=C=C=C=NC1CS1 -> C=[S+]/C=N\C#CC#C[O-] | 38.8 ± 2.1 | 27.9 ± 2.2
O=C=C=C=C=NC1CS1 -> N#CC(=C=C=O)CC=S | 42.5 ± 2.1 | -36.9 ± 2.1
O=C=C=C=C=NC1CS1 -> C1=CS1.N#CC=C=C=O | 47.8 ± 2.1 | 21.5 ± 2.1
NB1O[C@H]1[C@@H](N)O -> N/C=C\OB(N)O | 19.8 ± 0.5 | -52.4 ± 0.5
NB1O[C@H]1[C@@H](N)O -> NB(O)[C@H]1O[C@@H]1N | 39.0 ± 0.5 | -14.8 ± 0.5
NB1O[C@H]1[C@@H](N)O -> N.NB1OC1C=O | 41.0 ± 0.5 | 10.8 ± 0.5
NB1O[C@H]1[C@@H](N)O -> NB(O)CC(N)=O | 50.1 ± 0.5 | -61.2 ± 0.5
NB1O[C@H]1[C@@H](N)O -> N=BOCC(N)O | 75.7 ± 0.5 | 9.1 ± 0.5
C=CC(C)SN.C=NC(C)(O)S -> C/C(O)=N/C/C=C/C(C)SN.S | 46.0 ± 2.2 | -16.1 ± 0.8
C=CC(C)SN.C=NC(C)(O)S -> C=N[C@](C)(S)O[C@H](C)[C@H](C)SN | 46.7 ± 0.8 | -14.4 ± 0.8
C=CC(C)SN.C=NC(C)(O)S -> C=N[C@](C)(O)SCC[C@@H](C)SN | 48.4 ± 0.9 | -21.2 ± 0.8